Isomers, calculated energies in kcal/mol (gas phase, no zero-point energy; best shapes found; ±0.6 kcal/mol)

C=C/C=C(\F)C(=O)F < O=C(F)[C@@]1(F)[C@@H]2C[C@@H]21 < O=C(F)C(F)C1=CC1 < O[C@@]1(F)[C@@]2(F)[C@@H]3C[C@]312
0.0, 26.2, 40.5, 92.5